Partners for CC(=O)/C=C/C(C)=O: lowest computed barriers found (electronic energies, gas phase; relative to separate molecules; machine-learned potential)

- dimethylborane → CB(C)OC(C)/C=C/C(C)=O (barrier 5.3 ± 0.8 kcal/mol, reaction energy -51.1 ± 0.8 kcal/mol)
- hydroxyborane → CC(=O)C/C=C(/C)OBO (barrier 10.4 ± 0.8 kcal/mol, reaction energy -50.4 ± 0.7 kcal/mol)
- phosphaethene → CC(=O)C1C=C(C)OPC1 (barrier 11.4 ± 0.7 kcal/mol, reaction energy -44.2 ± 0.7 kcal/mol)
- formic acid → CC(=O)/C=C/C(C)(O)OC=O (barrier 12.2 ± 0.5 kcal/mol, reaction energy -5.6 ± 0.4 kcal/mol)
- imidazole → CC(=O)[C@@H]1[C@@H](C(C)=O)[C@H]2N=C[C@@H]1N2 (barrier 15.6 ± 0.9 kcal/mol, reaction energy -5.1 ± 0.9 kcal/mol)
- methyl vinyl ether → CO[C@@H]1C[C@H](C(C)=O)C=C(C)O1 (barrier 19.2 ± 0.5 kcal/mol, reaction energy -28.5 ± 0.5 kcal/mol)